Easiest reactions found, calculated (gas phase, no zero-point energy; relative to separate molecules; products apart, ions in contact; closed-shell steps only; from a machine-learned potential)

Reactions of FC(F)(F)/C=C\[C@H]1C[C@@H]1c1ccncc1

| product | reaction energy (kcal/mol) | barrier (kcal/mol) | kind |
|---|---|---|---|
| CC(C=C=CC(F)(F)F)c1ccncc1 | 5.4 ± 1.1 | 68.1 ± 2.3 |  |
| FC(F)(F)[C@@H]1C=C2C[C@@H]2[C@H]2C=CN=C[C@@H]21 | 37.6 ± 1.1 | 127.6 ± 2.3 |  |

Reactions of FC(F)(F)O/C=C/[C@H]1C[C@H]1c1cccs1

| product | reaction energy (kcal/mol) | barrier (kcal/mol) | kind |
|---|---|---|---|
| FC(F)(F)O/C=C/[C@H]1C[C@H]1C=C=CC=S | 47.3 ± 1.1 | 101.7 ± 1.1 |  |

Reactions of CCOCC

| product | reaction energy (kcal/mol) | barrier (kcal/mol) | kind |
|---|---|---|---|
| C=C.CCO | 19.2 ± 0.2 | 71.4 ± 0.2 | loss of ethylene |
| CC.CC=O | 3.6 ± 0.2 | 88.4 ± 2.0 | loss of ethane |

Reactions of CP(C)/C=C\[C@H]1C[C@H]1CCl

| product | reaction energy (kcal/mol) | barrier (kcal/mol) | kind |
|---|---|---|---|
| CP(C)C/C=C/C/C=C/Cl | -5.0 ± 0.7 | 53.4 ± 0.7 |  |
| CC(C=C=CP(C)C)CCl | 2.2 ± 0.7 | 60.9 ± 2.1 |  |
| CP(C)/C=C\CC/C=C/Cl | -5.0 ± 0.7 | 70.8 ± 2.1 |  |
| CP(C)C[C@H]1[C@H](Cl)[C@@H]2C[C@@H]21 | 4.9 ± 0.7 | 95.8 ± 0.8 |  |

Reactions of COC(=O)[C@H]1C[C@H]1/C=C\CF

| product | reaction energy (kcal/mol) | barrier (kcal/mol) | kind |
|---|---|---|---|
| COC(=O)CC/C=C\C=C\F | -8.9 ± 0.8 | 48.4 ± 2.1 |  |
| COC(=O)C(C)/C=C/C=C/F | -9.4 ± 0.8 | 65.9 ± 0.8 |  |
| COC(=O)C(C)C=C=CCF | 5.8 ± 0.8 | 66.6 ± 2.2 |  |
| COC(=O)C(C)/C=C/C=C\F | -10.1 ± 0.8 | 70.2 ± 0.8 |  |
| CO/C(O)=C/C=C\C=C/CF | 15.5 ± 0.8 | 78.9 ± 0.8 |  |

Reactions of BC/C=C(/CC)OC

| product | reaction energy (kcal/mol) | barrier (kcal/mol) | kind |
|---|---|---|---|
| B/C=C/C(CC)OC | -0.8 ± 0.6 | 81.7 ± 2.1 |  |

Reactions of C=N[C@H](CO)[C@](N)(CC)CN

| product | reaction energy (kcal/mol) | barrier (kcal/mol) | kind |
|---|---|---|---|
| C/N=C/CO.CCC(=N)CN | 13.1 ± 0.8 | 50.5 ± 0.8 |  |
| CC[C@@]1(CN)NCN[C@@H]1CO | -9.2 ± 0.8 | 54.4 ± 0.8 |  |
| C=NCCO.CC/C(N)=C/N | 17.7 ± 0.8 | 71.2 ± 0.8 |  |
| C=NCCO.CCC(=N)CN | 17.2 ± 0.8 | 77.4 ± 2.1 |  |
| C#N.CCC(N)(CN)CCO | 5.7 ± 0.8 | 78.9 ± 2.1 | loss of hydrogen cyanide |
| CCC(N)(CN)C1=NCOC1.[H][H] | 16.2 ± 0.8 | 88.5 ± 0.8 | loss of hydrogen |
| C=NCC(N)(CC)CN.C=O | 20.9 ± 0.8 | 97.2 ± 0.8 | loss of formaldehyde |

Reactions of C/C=C/C(CC)CC

| product | reaction energy (kcal/mol) | barrier (kcal/mol) | kind |
|---|---|---|---|
| CC[C@H]1CC[C@@H](C)C1 | -14.1 ± 0.3 | 103.7 ± 0.3 |  |

Reactions of CNC(=O)OC(C)(O)Cl

| product | reaction energy (kcal/mol) | barrier (kcal/mol) | kind |
|---|---|---|---|
| CC(=O)Cl.CNC(=O)O | 4.3 ± 0.6 | 14.8 ± 0.6 |  |
| CNC(=O)OC(C)=O.Cl | 8.4 ± 0.6 | 33.8 ± 0.6 | loss of hydrogen chloride |

Reactions of C=C[C@H]1C[C@@H]1C(F)(F)F

| product | reaction energy (kcal/mol) | barrier (kcal/mol) | kind |
|---|---|---|---|
| C=CC/C=C/C(F)(F)F | -3.4 ± 0.6 | 62.1 ± 2.1 |  |
| C=C(/C=C\C)C(F)(F)F | -5.4 ± 0.6 | 63.7 ± 2.1 |  |
| C=CC1CC1=C(F)F.F | 44.1 ± 0.6 | 82.0 ± 0.6 | loss of hydrogen fluoride |

Reactions of C[C@@H]1O[C@@](C#CN)(SN)O1

| product | reaction energy (kcal/mol) | barrier (kcal/mol) | kind |
|---|---|---|---|
| CC=O.NC#CC(=O)SN | -13.6 ± 0.7 | 30.8 ± 0.7 | retro-[2+2] cycloaddition |

Reactions of C=C(F)C(=S)C1=NOO1.O=C(C=S)CS

| product | reaction energy (kcal/mol) | barrier (kcal/mol) | kind |
|---|---|---|---|
| C=C(F)C(S)(SCC(=O)C=S)C1=NOO1 | -12.8 ± 1.1 | 25.7 ± 1.1 | addition |
| C/C(F)=C(\[S-])C1=NOO1.O=C(C=S)C=[SH+] | 17.2 ± 2.3 | 29.6 ± 1.1 | hydrogen transfer between molecules |